Isomers by computed energy, eV (electronic energies, gas phase; best shapes found; ±0.03 eV)

C=CCON=O  0.00
O=[N+]([O-])C1CC1  0.06
[O-][N+]1=CCCO1  0.07
O=NOC1CC1  0.27
[O-][N+](O)=C1CC1  1.40

C=C(NC=N)C(C)S  0.00
C/C(=N/C=N)C(C)S  0.03
C/C=C(C)\N=C/NS  0.70
C/C=C(C)/N=C\NS  0.85

C=C(S)C(O)(CS)N(C)SC  0.00
CSC(CS)(C(C)=S)N(C)O  1.20
C=C(S)C(CS)(SC)N(C)O  1.23

NC(F)Cc1ccccc1  0.00
F[C@H]1CC2=CC=CC[C@H]2N1  1.16
NC1(F)CC12C=CCC=C2  1.89
F[C@H]1C[C@]2(C=CC=CC2)N1  1.90
FC1CC2(C=CCC=C2)N1  1.92

C[C@H]1CNC[C@](N)(O)C1  0.00
CC(C)CNCC(=N)O  0.43
C[C@@H](C=N)C[C@@](C)(N)O  0.50
C=NCC(N)(O)CCC  0.82
C[C-]1C[NH2+]CC(N)(O)C1  2.88

CC(N)OCBr  0.00
COC(N)CBr  0.21
COC(Br)CN  0.23